Isomers by computed energy, kcal/mol (electronic energies, gas phase; best shapes found; ±0.7 kcal/mol)

isomer,energy
CC1C(=O)OCC1=C=C=N,0
CC(=C=O)/C(C=C=N)=C\O,13
CC(=C=O)C(=C=C=N)CO,26
C=C(C=O)C(=C=C=N)CO,29